Calculated reaction energies (gas phase, electronic energies; products in contact; machine-learned potential, ±0.6 kcal/mol)

Start: [O-]CC(Cl)c1cccs1
* OCC(Cl)c1[c-]ccs1, reaction energy +11.7 kcal/mol  ([1,5] hydrogen shift)
* OC[C-](Cl)c1cccs1, reaction energy +7.2 kcal/mol  ([1,3] hydrogen shift)
* [S-]/C=C\C=C1\OCC1Cl, reaction energy +18.9 kcal/mol
* C=CCl.[O-]c1cccs1, reaction energy -1.9 kcal/mol
* Cl[C@@H]1CO[C@H]2[CH-]C=C1S2, reaction energy +40.9 kcal/mol  (ring closure (ring of 6))
* OCC(Cl)c1c[c-]cs1, reaction energy +22.1 kcal/mol  (hydrogen shift)
* OCC(Cl)c1cc[c-]s1, reaction energy +12.7 kcal/mol  (hydrogen shift)